Calculated reactions (gas phase, electronic energies; relative to the pair in contact; ±0.8 kcal/mol)

reactant: C=[N+]([O-])[O-].N#C/C=C\c1ccncc1
product: N#CC(C=C1C=C[N-]C=C1)C[N+](=O)[O-]
barrier: 11.8 kcal/mol

* * *

reactant: C=[N+]([O-])[O-].O=[N+]([O-])CN=C=S
product: C=[N+]([O-])OCN=C=S.O=N[O-]
barrier: 25.2 kcal/mol

reactant: C=[N+]([O-])[O-].O=[N+]([O-])CN=C=S
product: O=N[O-].O=[N+]([O-])CCN=C=S
barrier: 25.3 kcal/mol

reactant: C=[N+]([O-])[O-].O=[N+]([O-])CN=C=S
product: O=NCN=C=S.O=[N+]([O-])C[O-]
barrier: 25.3 kcal/mol